OCOC(F)(F)F with 13 partners: lowest calculated barriers found (gas phase, electronic energies; reactants and products apart; closed-shell steps only; ±3 kJ/mol)

| partner | products | barrier (kJ/mol) | reaction energy (kJ/mol) |
|---|---|---|---|
| isoprene | C=C(C)C(C)OCOC(F)(F)F | 199 | -59 |
| 1-methoxybutadiene | C/C=C\C(OC)OCOC(F)(F)F | 182 | -61 |
| vinyl alcohol | C=O.CC=O.OC(F)(F)F | 118 | +21 |
| dimethylborane | CB(C)OC(F)(F)F.CO | 140 | -179 |
| silane | FC(F)(F)OCO[SiH3].[H][H] | 175 | -62 |
| methyl vinyl ether | COCCOCOC(F)(F)F | 266 | -39 |
| hydroxyborane | C=O.[OH2+][BH2-]OC(F)(F)F | 53 | +31 |
| methylborane | BC(O)OC(F)(F)F.C | 148 | +14 |
| hydroxylamine | C=O.NO.OC(F)(F)F | 54 | +60 |
| 2-methoxybutadiene | C=C(OC)C(C)OCOC(F)(F)F | 223 | -57 |
| ammonia | NCO.OC(F)(F)F | 217 | -1 |
| methanol | COC(F)(F)OCO.F | 264 | -26 |
| phosphine | FC(F)(F)OCOP.[H][H] | 300 | +41 |